Calculated reactions, lowest barriers found (electronic energies, gas phase; products apart; closed-shell steps only)

CC1C=C=CCC1(Cl)Cl
1. C#CC=C.CC=C(Cl)Cl; Ea = 50.4 ± 0.6 kcal/mol; energy change 17.8 ± 0.6 kcal/mol
2. C#C[C@@H]1CC(Cl)(Cl)[C@H]1C; Ea = 52.7 ± 2.1 kcal/mol; energy change -7.7 ± 0.6 kcal/mol
3. CC1=C(Cl)CC=C=C1.Cl; Ea = 54.7 ± 0.6 kcal/mol; energy change 13.2 ± 0.6 kcal/mol
4. CC1C=C=CC=C1Cl.Cl; Ea = 55.4 ± 0.6 kcal/mol; energy change 14.8 ± 0.6 kcal/mol
5. ClC1(Cl)C[C@@H]2C=C[C@H]1C2; Ea = 85.8 ± 0.6 kcal/mol; energy change -43.8 ± 0.6 kcal/mol
6. CC1=CC=CCC1(Cl)Cl; Ea = 88.9 ± 2.1 kcal/mol; energy change -46.0 ± 0.6 kcal/mol
7. C.ClC1(Cl)C=CC#CC1; Ea = 94.9 ± 0.6 kcal/mol; energy change 35.9 ± 0.6 kcal/mol

* * *

CC1(C(=O)[SiH2]N)SCCN1O
1. CC1(C(=O)[SiH2]N)N=CCS1.O; Ea = 60.1 ± 2.1 kcal/mol; energy change -25.8 ± 0.8 kcal/mol